Substitution at oxygen, calculated (gas phase, no zero-point energy; relative to the pair in contact; products in contact; closed-shell steps only)

(reaction energy; kcal/mol)
CSC(=O)COC(F)(F)F.O=[N+]=O → CS(=O)C(=O)COC(F)(F)F.N#[O+]: -22 ± 1
CSC(=O)CC(=O)O.O=[N+]=O → CS(=O)C(=O)CC(=O)O.N#[O+]: -23 ± 1
CSC(C)=O.O=[N+]=O → CC(=O)S(C)=O.N#[O+]: -40 ± 2
CSC(=O)CCl.O=[N+]=O → CS(=O)C(=O)CCl.N#[O+]: -40 ± 2
COC(=O)CC(=O)SC.O=[N+]=O → CO[N+](=O)[O-].CSC(=O)CC#[O+]: +15 ± 1
CSC(=O)CCO.O=[N+]=O → CSC(=O)CC[OH+][O-].N#[O+]: +29 ± 1
CSC(=O)COC(F)(F)F.O=[N+]=O → CSC(=O)C[O+]([O-])C(F)(F)F.N#[O+]: +44 ± 1
CSC(=O)CCC#N.[C-]#N → CS[C]CCC#N.[N-]=C=O: +37 ± 1
CSC(=O)CC1CCC1.[C-]#N → CS[C]CC1CCC1.[N-]=C=O: +41 ± 1
CSC(C)=O.[C-]#N → C[C]SC.[N-]=C=O: +37 ± 1